Calculated reactions, lowest barriers found (electronic energies, gas phase; reactants and products apart; ±0.6 kcal/mol)

From BC.C=C(C)CC#N

| product | barrier (kcal/mol) | reaction energy (kcal/mol) | kind |
|---|---|---|---|
| CBC(C)(C)CC#N | -2.5 | -32.1 | addition |

From BC.C=C(C)C#CC

| product | barrier (kcal/mol) | reaction energy (kcal/mol) | kind |
|---|---|---|---|
| BCC(C)(C)C#CC | 19.6 | -19.7 |  |
| CBCC(C)=C=CC | 23.6 | -31.2 | addition |
| CBC(C)=C=C(C)C | 31.4 | -38.3 | addition |

From BC.C/C=C/C(C)C

| product | barrier (kcal/mol) | reaction energy (kcal/mol) | kind |
|---|---|---|---|
| CBC(CC)C(C)C | -5.6 | -29.0 | addition |
| CBC(C)CC(C)C | -3.4 | -30.8 | addition |
| CBCC(C)/C=C/C.[H][H] | 23.8 | +3.4 |  |
| B/C(C)=C\C(C)C.C | 26.4 | -5.2 |  |
| CB/C=C/C.CCC | 64.6 | -12.8 |  |